Calculated reaction energies (gas phase, no zero-point energy; reactants and products apart; closed-shell steps only; from a machine-learned potential, ±0.6 kcal/mol)

product, reaction energy (kcal/mol)

N#C/C=C/O.O[C-]1C2O[S+]12
N#CC[C@H](O)[C@H]1OSC1=O	-47.5
N#C[C@H](C=O)[C@@H]1OS[C@H]1O	-28.3
O[C@H]1C=C=N[C@H]2OS[C@@]12O	+10.0

CC1CSCC(C)(C)N1C
CC(C)N(C)C(C)(C)C=S	+19.0
[CH2-][S+]1CC(C)N(C)C1(C)C	+47.9
CC(C=S)N(C)C(C)(C)C	+19.6
C.C=C1CSCC(C)N1C	+13.9

C[C@H](O)[C@@H](O)CN(C)C
CC(O)/C=C/N(C)C.O	+13.6
C=CC(O)CN(C)C.O	+17.8
C/C=C(/O)CN(C)C.O	+11.9
C.CN(C)C/C(O)=C/O	+17.1

NCC(F)C=O
C=N.O/C=C/F	+36.1
O[C@H]1NC[C@H]1F	+11.4
F.O=CC1CN1	+20.2
F.N/C=C/C=O	-0.7
NC/C(F)=C\O	+6.0
F.NCC=C=O	+11.2